Calculated relative energies of isomers, kJ/mol (gas phase, electronic energies; best shapes found; machine-learned potential, ±2 kJ/mol)

COC/C=N/O < CO/C=C/NO < COCCN=O
0, 47, 62

CC1(C)CC=NO1 < C=C(C)C/C=N\O < CC1(C)CC1N=O < C=C(C)C[C]NO
0, 63, 138, 236

CC(=O)C/C(Br)=N/O < O=CCC/C(Br)=N/O < OC/C=C/C(Br)=N/O < O/N=C(\Br)CC1CO1
0, 21, 64, 118

C[C@H]1ON[C@@]1(C)C=C=O < CC(=C=C=O)C(C)ON < C=CONC(C)=C=CO < C[C@H]1ON[C@@]1(C)C#CO
0, 30, 93, 126

COCC/C(C)=N\O < COCC/C(C)=[NH+]\[O-] < C=C(CCOC)NO < COCCC(C)N=O
0, 41, 57, 78

O=C1OCC1(F)Br < O=C(F)C1(Br)CO1 < O=C1COC1(F)Br < F[C@]1(Br)O[C@@]12CO2
0, 35, 53, 197

O/N=C(\CBr)C(F)(F)F < [O-]/[NH+]=C(\CBr)C(F)(F)F < O=NC(CBr)C(F)(F)F
0, 38, 66

O/N=C(/CC(F)(F)F)B(O)O < ON/C(=C\C(F)(F)F)B(O)O < O=NC(CC(F)(F)F)B(O)O
0, 64, 74

OCC1CC=CCN1O < C=CCC/C(CO)=N/O < C=CCN(O)C(=C)CO
0, 14, 89

C=C(C(=O)F)C(C#N)CC < C=C1[C@H](C#N)CC[C@]1(O)F < CC/C(C#N)=C1/CC1(O)F < CC[C@H](C#N)[C@]1(F)CC1=O
0, 14, 173, 181